[R]C=CC=C with ozone ([3+2] cycloaddition): computed barriers for 6 substituents R (electronic energies, gas phase; relative to separate molecules; lowest routes found; ±0.5 kcal/mol)

R = isopropenyl: C=C/C=C/C(=C)C.O=[O+][O-] → C=C[C@H]1OOO[C@@H]1C(=C)C

barrier relative to R = H, reaction energy (kcal/mol)
trifluoromethoxy: 0.3, -56.8
benzyl: -0.5, -54.9
isopropenyl: 0.0, -49.0
vinyl: 0.9, -48.3
H: 0.0, -52.2
2-furyl: -1.2, -47.0
(R = H: 3.7 kcal/mol)